[4+2] cycloaddition, calculated barrier and reaction energy (gas phase, no zero-point energy; relative to separate molecules; from a machine-learned potential)

barrier, reaction energy in kJ/mol
C=NC(=O)N=O.COC(=S)C=O>>COC(=S)C1OCN=C(N=O)O1  49 ± 9  -86 ± 9
C#CCSCO.C1=NC2=C(C1)S2>>OCSCC1=C[C@]23C[C@H]1N=C2S3  73 ± 4  -255 ± 4
CC(P)=C=O.N=C(F)N=C=S>>CC1(P)C(=O)NC(F)=NC1=S  79 ± 3  -176 ± 3
C#C/C(C)=C/Cl.C#CC(N)SN>>CC1=C=CC=C([C@H](N)SN)[C@@H]1Cl  121 ± 4  -145 ± 4
C=CC#CP.OC1CC=C1F>>O[C@H]1C[C@@H]2CC=C=C(P)[C@@]21F  123 ± 3  -101 ± 3
C=CC#CP.OC1CC=C1F>>O[C@H]1C[C@@H]2C(P)=C=CC[C@]12F  123 ± 3  -101 ± 3